Computed reactions and their energies (electronic energies, gas phase; reactants and products apart; machine-learned potential, ±0.6 kcal/mol)

Reactions of C=C(CC)/C(F)=C\C

| product | reaction energy (kcal/mol) | kind |
|---|---|---|
| C=C/C(F)=C(\C)CC | -3.1 | [1,5] hydrogen shift |
| C=C(C#CC)CC.F | +20.6 | loss of hydrogen fluoride |
| C=C.C=C=C(F)CC | +42.1 | loss of ethylene |
| C/C=C(/F)C1(C)CC1 | +5.6 |  |
| CCC1(C)C(C)=C1F | +33.9 |  |

Reactions of CN1[C@@H](O)[C@H]1O.O=C(Cl)CCF

| product | reaction energy (kcal/mol) | kind |
|---|---|---|
| CN1[C@@H](O)[C@H]1OC(=O)CCF.Cl | -9.4 |  |
| CN1[C@@H](O)[C@H]1O[C@](O)(Cl)CCF | -5.0 | addition |